Calculated start, saddle point and product (gas phase, electronic energies; ±0.7 kcal/mol)

CN(O)C#CCC1CO1 → CN=C=C(O)CC1CO1 ([1,3] shift of a group)

Start (Å)
C 1.338 -1.668 2.372
N -0.069 -1.473 2.035
O -0.604 -0.533 2.986
C -0.265 -0.991 0.776
C -0.472 -0.631 -0.357
C -0.715 -0.161 -1.720
C 0.106 1.057 -2.054
C -0.436 2.398 -1.869
O -0.347 1.811 -3.174
H 1.393 -2.126 3.355
H 1.880 -0.721 2.373
H 1.766 -2.337 1.631
H -1.359 -1.008 3.343
H -1.770 0.083 -1.849
H -0.485 -0.959 -2.428
H 1.181 0.927 -2.007
H 0.233 3.230 -1.698
H -1.443 2.505 -1.485

Saddle point (Å), 47.4 kcal/mol above the start
C 1.288 -2.074 2.279
N -0.019 -2.147 1.639
O -0.813 0.056 2.005
C -0.141 -1.597 0.501
C -0.433 -0.837 -0.436
C -0.743 -0.110 -1.655
C 0.107 1.125 -1.819
C -0.391 2.428 -1.398
O -0.365 2.059 -2.784
H 1.147 -2.124 3.354
H 1.827 -1.167 2.008
H 1.863 -2.948 1.970
H -1.131 0.693 2.669
H -1.798 0.170 -1.678
H -0.576 -0.780 -2.505
H 1.177 0.958 -1.835
H 0.308 3.205 -1.121
H -1.379 2.493 -0.963

Product (Å), -41.6 kcal/mol from the start
C 1.666 -2.738 1.613
N 0.265 -2.535 1.252
O -1.330 0.512 1.384
C -0.130 -1.429 0.898
C -0.704 -0.323 0.468
C -0.775 0.052 -0.979
C -0.025 1.327 -1.261
C -0.694 2.631 -1.205
O -0.380 2.016 -2.455
H 1.705 -3.069 2.648
H 2.266 -1.836 1.492
H 2.067 -3.535 0.992
H -0.990 1.401 1.256
H -1.819 0.193 -1.270
H -0.362 -0.755 -1.585
H 1.043 1.297 -1.070
H -0.123 3.523 -0.980
H -1.751 2.667 -0.972

Bond lengths, start to saddle to product (Å; atoms in order): N2–O3 1.44, 2.37, 3.44; O3–C5 3.35, 2.63, 1.39


CCC[C@@H](Cl)[C@@H](N)CC=O → C=CO.CCCC(Cl)C=N

Start (Å)
C -3.389 0.144 -0.655
C -1.940 0.535 -0.399
C -1.248 -0.471 0.514
C 0.193 -0.101 0.860
Cl 0.549 -0.593 2.561
C 1.242 -0.734 -0.061
N 0.956 -0.301 -1.422
C 2.697 -0.444 0.379
C 2.908 1.034 0.549
O 3.045 1.794 -0.385
H -3.447 -0.832 -1.140
H -3.952 0.086 0.277
H -3.883 0.866 -1.302
H -1.905 1.521 0.070
H -1.397 0.603 -1.339
H -1.259 -1.463 0.054
H -1.815 -0.545 1.442
H 0.304 0.985 0.858
H 1.094 -1.815 -0.016
H 1.310 0.640 -1.563
H 1.452 -0.888 -2.079
H 3.358 -0.803 -0.407
H 2.921 -0.961 1.309
H 2.887 1.426 1.580

Saddle point (Å), 41.3 kcal/mol above the start
C -3.407 0.179 -0.759
C -1.951 0.504 -0.455
C -1.372 -0.457 0.576
C 0.104 -0.196 0.890
Cl 0.509 -0.946 2.462
C 0.992 -0.773 -0.180
N 1.041 -0.149 -1.339
C 3.159 -0.379 0.563
C 2.849 0.955 0.473
O 2.594 1.567 -0.636
H -3.500 -0.817 -1.192
H -4.013 0.207 0.146
H -3.827 0.891 -1.467
H -1.870 1.523 -0.069
H -1.359 0.470 -1.369
H -1.490 -1.493 0.246
H -1.928 -0.361 1.509
H 0.279 0.872 0.992
H 1.192 -1.836 -0.108
H 1.693 0.868 -1.172
H 1.506 -0.709 -2.045
H 3.491 -0.920 -0.311
H 3.335 -0.820 1.531
H 2.659 1.504 1.400

Product (Å), +15.3 kcal/mol from the start
C -3.189 0.520 -0.528
C -1.690 0.266 -0.473
C -1.354 -0.890 0.463
C 0.143 -1.138 0.552
Cl 0.487 -2.395 1.788
C 0.715 -1.643 -0.736
N 1.514 -0.930 -1.421
C 3.098 0.985 1.183
C 2.359 1.917 0.574
O 1.683 1.785 -0.588
H -3.721 -0.360 -0.887
H -3.577 0.762 0.462
H -3.423 1.350 -1.192
H -1.164 1.163 -0.141
H -1.316 0.052 -1.477
H -1.852 -1.807 0.136
H -1.718 -0.672 1.468
H 0.675 -0.243 0.868
H 0.389 -2.639 -1.040
H 1.772 0.871 -0.924
H 1.797 -1.402 -2.275
H 3.245 0.001 0.761
H 3.581 1.225 2.115
H 2.231 2.903 0.997

Bond lengths, start to saddle to product (Å; atoms in order): C6–C8 1.55, 2.32, 4.03; N7–H20 1.01, 1.22, 1.89; O10–H20 2.39, 1.26, 0.98